Calculated reactions and barriers (electronic energies, gas phase; reactants and products apart; from a machine-learned potential, ±0.8 kcal/mol)

C[C:1]1=[N:2][C@H]1[C@H]1C[BH:3]S[CH2:4]1>>C[CH:1]1C2C3C[BH-:3]([S+]=[CH:4]3)[N:2]21
broken C4–H5; formed C1–H5, N2–B3
activation energy 34.5 kcal/mol, ΔE +9.1 kcal/mol

C[C:1]1=[N:2][C@H]1[C@@H]1C[S:4]B[CH2:3]1>>C[C:1]12C(C3C[S+:4]1[BH-]=[CH:3]3)[NH:2]2
broken C3–H5; formed C1–S4, N2–H5
activation energy 40.3 kcal/mol, ΔE +27.3 kcal/mol


C[NH:3]C.O=C1C(O)=C[C:2](=O)[O:1]1>>C[N:3](C)[C:2](=O)/C=C(/O)C(=O)[OH:1]
broken O1–C2, N3–H4; formed O1–H4, C2–N3
activation energy 5.8 kcal/mol, ΔE -14.5 kcal/mol

C[NH:3]C.O=C1C=C(O)[C:2](=[O:1])O1>>C[N:3](C)[C:2]1([OH:1])OC(=O)C=C1O
broken N3–H4; formed O1–H4, C2–N3
activation energy 25.1 kcal/mol, ΔE -6.4 kcal/mol

C[NH:3]C.O=C1OC(=O)[C:2](O)=[CH:1]1>>C[N:3](C)[C:2]1(O)C(=O)OC(=O)[CH2:1]1
broken N3–H4; formed C1–H4, C2–N3
activation energy 32.8 kcal/mol, ΔE -16.0 kcal/mol


C=C(CC)C([O:3][S:2]C=[CH2:1])=[C:4]=O>>C=C(CC)C(=[O:3])[C:4](=O)[CH2:1]C=[S:2]
broken S2–O3; formed C1–C4
activation energy 8.2 kcal/mol, ΔE -38.3 kcal/mol

C=CSOC(C(CC)=[CH2:2])=[C:1]=O>>C=CSOC1=C(CC)[CH2:2][C:1]1=O
formed C1–C2
activation energy 22.3 kcal/mol, ΔE -9.6 kcal/mol

C=C(CC)C([O:3][S:2][CH:1]=C)=[C:4]=O>>C=C(CC)C(=[O:3])[CH:4]=O.C=[C:1]=[S:2]
broken C1–H5, S2–O3; formed C4–H5
activation energy 28.3 kcal/mol, ΔE -9.3 kcal/mol

CCC(C(OS[CH:2]=[CH2:1])=[C:3]=O)=[CH2:4]>>CCC1=C2OS[CH:2]([CH2:1][CH2:4]1)[C:3]2=O
formed C1–C4, C2–C3
activation energy 36.1 kcal/mol, ΔE -8.4 kcal/mol